Lowest calculated barriers found (electronic energies, gas phase; products apart; from a machine-learned potential, ±0.6 kcal/mol)

reaction, reaction energy, barrier (kcal/mol)
C/C(O)=C(\Cl)NS>>CC(=O)C(=N)Cl.S  -4.3  31.8
C/C(O)=C(\Cl)NS>>C.O=C=C(Cl)NS  28.8  98.0
CCCN(CN)CO>>C=O.CCCNCN  18.0  40.0
CCCN(CN)CO>>C=N.CCCNCO  18.9  57.0
CCCN(CN)CO>>C=NCN.CCCO  18.2  102.2
N#C[C@H](CN)[C@H](S)C=O>>N#C[C@H](CN)[C@@H]1S[C@@H]1O  6.6  40.5
N#C[C@H](CN)[C@H](S)C=O>>N=C=CCN.O=CC=S  52.4  53.8
N#C[C@H](CN)[C@H](S)C=O>>N#C[C@@H]1CN[C@H](O)[C@H]1S  -3.5  56.0
N#C[C@H](CN)[C@H](S)C=O>>C=C(C#N)C(S)C=O.N  18.1  56.8
N#C[C@H](CN)[C@H](S)C=O>>C=N.N=C=CC(S)C=O  50.2  58.4
N#C[C@H](CN)[C@H](S)C=O>>N#C[C@H](CN)[C@@H]1SC1=O.[H][H]  33.6  69.8
N#C[C@H](CN)[C@H](S)C=O>>N#CC(CN)/C(S)=C\O  6.9  72.1
N#C[C@H](CN)[C@H](S)C=O>>N#C/C(=C/C=O)CN.S  21.0  75.5
N#C[C@H](CN)[C@H](S)C=O>>N#CCCN.O=CC=S  24.8  86.7
N#C[C@H](CN)[C@H](S)C=O>>C=N.N#CCC(S)C=O  24.0  105.4
N#C[C@H](CN)[C@H](S)C=O>>C=O.N#CC(C=S)CN  32.4  118.0
CN1[C@H](O)[Si@@H]([SiH3])C1(C)C>>CNC(C)(C)[SiH]([SiH3])C=O  -2.5  38.1
CN1[C@H](O)[Si@@H]([SiH3])C1(C)C>>C[NH+]1C(O)[Si-]([SiH3])C1(C)C  23.1  51.3
CN1[C@H](O)[Si@@H]([SiH3])C1(C)C>>CN1C=[Si]([SiH3])C1(C)C.O  21.3  53.5
CN1[C@H](O)[Si@@H]([SiH3])C1(C)C>>C=C(C)[Si@H]([SiH3])[C@@H](O)NC  -3.5  67.7